Isomers by computed energy, kcal/mol (gas phase, electronic energies; best shapes found; from a machine-learned potential)

isomer,energy
CC(C)C1CCCCC1,0.0
CC(C)[C@@H]1CCC[C@H]1C,3.5 ± 0.4
CC(C)CC1CCCC1,4.8 ± 0.4

isomer,energy
C/C(=C/C=O)N=C=O,0.0
C[C@]1(N=C=O)[C@@H]2O[C@@H]21,61.0 ± 0.6
[CH]O/C=C(\C)N=C=O,75.3 ± 0.6

isomer,energy
CC1=NC(C)C(S)=C1C,0.0
C/C=C1/SC1(C)C(C)=N,27.3 ± 0.6
C/C=C1/N=C(C)C1(C)S,29.5 ± 0.6
CC#CC(C)(S)C(C)=N,37.2 ± 0.6
C=C(N)C(C)(S)C#CC,42.0 ± 0.6

isomer,energy
CN[C@@H](C)[C@@H](C)C=O,0.0
CN[C@@H](C)[C@H](C)C=O,0.3 ± 0.6
CNC(C)/C=C(\C)O,4.8 ± 0.6
CNC(C)/C(C)=C/O,7.1 ± 0.6

isomer,energy
C=C1N=CCC1N,0.0
N[C@@H]1C[C@@H]2[C@H]3[C@H]1N32,27.5 ± 0.5
C#CC(N)CC=N,30.9 ± 0.5
C=CNC=C=CN,33.6 ± 0.5

isomer,energy
C=C(Br)/N=C/C,0.0
C=C=NC(C)Br,8.7 ± 0.4
C=C=NCCBr,11.5 ± 0.4
CC1N=C1CBr,20.6 ± 0.4

isomer,energy
C=CC(=O)/C(=C\C)C(O)CC,0.0
C=C/C(O)=C(/C=C)C(O)CC,6.9 ± 0.4
C=C[C@@]1([C@H](O)CC)C(=O)[C@H]1C,22.7 ± 0.4

isomer,energy
C[C@@H]1[C@@H](CN)P1C,0.0
C/P=C(/C)CCN,2.0 ± 0.5
C=CC(C)(N)PC,2.5 ± 0.5
CP/C(C)=C\CN,2.8 ± 0.5
CP[C@@H](C)[C@H]1CN1,13.6 ± 0.5

isomer,energy
CC#C[C@H]1CC[C@H](C#N)CC1,0.0
C/C=C1\[C@@H]2CC[C@@H](C#N)[C@H]1C2,1.2 ± 0.8
C=CC(C#CC)CCC=C=N,51.5 ± 0.8

isomer,energy
CC(=O)[C@H]1CC[C@H](C#N)CC1,0.0
N#C[C@H]1CC[C@H](CC=O)CC1,5.9 ± 0.8
N#CC1CCC(=CCO)CC1,18.0 ± 0.8
N#C[C@H]1CC[C@H]([C@@H]2CO2)CC1,27.8 ± 0.8